Addition, calculated barrier and reaction energy (electronic energies, gas phase; relative to separate molecules)

(barrier, reaction energy; kJ/mol)
CN=C=C(Cl)Cl.NC(=S)CO → C/N=C(\SC(=N)CO)C(Cl)Cl: 57 ± 3, -107 ± 3
CSN=C=C=S.O=C=CCCF → C/[S+]=N/C(=C=S)/C([O-])=C\CCF: 82 ± 9, -5 ± 9
CC1(C)C=C1Br.SNNC#CCl → CC1(C)CC1(Br)C(Cl)=C=NNS: 85 ± 4, -300 ± 4
C#CNCCO.C/N=c1/ncos1 → CNC1(C=C=NCCO)N=COS1: 100 ± 4, -101 ± 4
C=CC(F)N=C.CC(C)=NS → C=CC(F)NCSN=C(C)C: 120 ± 3, -103 ± 3
O=C=CP1OS1.SC1=C(Cl)C1 → SC1(O/C=C\P2OS2)C=C1Cl: 153 ± 3, -9 ± 3